Isomers by computed energy, eV (electronic energies, gas phase; best shapes found; ±0.03 eV)

isomer,energy
C[C@H]1OC(=O)C[C@@H](C=S)O1,0.00
C[C@@]1(O)O[C@H](C=S)CC1=O,0.28
C[C@@]12O[C@H](C=S)C[C@]1(O)O2,1.02